Easiest reactions found, calculated (gas phase, no zero-point energy; reactants and products apart; machine-learned potential)

From CN=[N+]=[N-].COCC1=CC(=O)OC1=O

| product | barrier (kJ/mol) | reaction energy (kJ/mol) |
|---|---|---|
| COC[C@]12N=NN(C)[C@H]1C(=O)OC2=O | 63 ± 4 | -87 ± 4 |
| COC[C@]12C(=O)OC(=O)[C@H]1N=NN2C | 66 ± 4 | -87 ± 4 |

---

From CN=[N+]=[N-].CS(=O)C1=CC(=O)OC1=O

| product | barrier (kJ/mol) | reaction energy (kJ/mol) |
|---|---|---|
| CN1N=NC2C(=O)OC(=O)C21S(C)=O | 58 ± 4 | -93 ± 4 |
| CN1N=NOC12C=C(S(C)=O)C(=O)O2 | 96 ± 4 | 31 ± 4 |
| CN1C2C(=O)OC(=O)C21S(C)=O.N#N | 114 ± 4 | -209 ± 4 |
| C/N=N/N=S(C)(=O)C1=CC(=O)OC1=O | 120 ± 4 | 63 ± 4 |
| CN1N=NC2(OC(=O)C=C2S(C)=O)O1 | 151 ± 4 | 94 ± 4 |
| CN1N=NC2(C=C(S(C)=O)C(=O)O2)O1 | 153 ± 4 | 87 ± 4 |

---

From C=COC.O=C1C=C([SiH3])C(=O)O1

| product | barrier (kJ/mol) | reaction energy (kJ/mol) |
|---|---|---|
| CO[C@H](C)[C@H]1C(=O)OC(=O)C1=[SiH2] | 147 ± 4 | -37 ± 4 |
| C[C@H]1C(=O)OC(=O)[C@@]1([SiH3])CC=O | 260 ± 9 | -164 ± 4 |
| CO[C@H]1COC2=C[C@]1([SiH3])C(=O)O2 | 283 ± 4 | 227 ± 4 |
| CO[C@H]1COC2=C[C@@]1([SiH3])C(=O)O2 | 286 ± 4 | 234 ± 4 |

---

From C=COC.NCC1=CC(=O)OC1=O

| product | barrier (kJ/mol) | reaction energy (kJ/mol) |
|---|---|---|
| CO[C@H](C)[C@H]1C(=O)OC(=O)/C1=C\N | 127 ± 4 | -149 ± 4 |
| COCCC1C(=O)OC(=O)/C1=C/N | 136 ± 4 | -141 ± 4 |
| CO[C@H]1C[C@@H]2C(=O)OC(=C2CN)O1 | 221 ± 4 | 190 ± 4 |
| CO[C@H]1C[C@@]2(CN)C=C(OC2=O)O1 | 234 ± 4 | 178 ± 4 |
| COC(C)NCC1=CC(=O)OC1=O | 241 ± 4 | -85 ± 4 |
| CO[C@H]1COC2=C(CN)[C@@H]1C(=O)O2 | 281 ± 4 | 230 ± 4 |
| CO[C@H]1COC2=C[C@@]1(CN)C(=O)O2 | 290 ± 4 | 228 ± 4 |
| C=COCC1(CN)C=C(O)OC1=O | 337 ± 9 | 8 ± 4 |

---

From C=COC.N#CCC1=CC(=O)OC1=O

| product | barrier (kJ/mol) | reaction energy (kJ/mol) |
|---|---|---|
| CO[C@H](C)[C@H]1C(=O)OC(=O)/C1=C/C#N | 110 ± 4 | -97 ± 4 |
| CO[C@H]1COC2=C[C@@]1(CC#N)C(=O)O2 | 286 ± 4 | 210 ± 4 |

---

From CCC1=CC(=O)OC1=O.CN

| product | barrier (kJ/mol) | reaction energy (kJ/mol) |
|---|---|---|
| CCC1=CC(=O)OC1(O)NC | 124 ± 3 | -28 ± 3 |
| CCC1(NC)C=C(O)OC1=O | 274 ± 3 | 38 ± 3 |

---

From CN.COC(=O)C1=CC(=O)OC1=O

| product | barrier (kJ/mol) | reaction energy (kJ/mol) |
|---|---|---|
| CNC(=O)/C(=C\C(=O)O)C(=O)OC | 57 ± 4 | -90 ± 4 |
| COC(=O)[C@H]1C(=O)OC(=O)[C@@H]1CN | 252 ± 4 | -120 ± 4 |
| CNC1(C(=O)OC)C=C(O)OC1=O | 268 ± 4 | 3 ± 4 |

---

From CC#CC1=CC(=O)OC1=O.CN

| product | barrier (kJ/mol) | reaction energy (kJ/mol) |
|---|---|---|
| CC#CC1=CC(O)(NC)OC1=O | 123 ± 4 | -29 ± 4 |
| CC#CC1(NC)C=C(O)OC1=O | 280 ± 4 | 36 ± 4 |

---

From CN.O=C1C=CC(=O)O1

| product | barrier (kJ/mol) | reaction energy (kJ/mol) |
|---|---|---|
| CNC(=O)/C=C\C(=O)O | 79 ± 3 | -81 ± 3 |
| CNC1(O)C=CC(=O)O1 | 122 ± 3 | -32 ± 3 |
| NCC(=O)/C=C\C(=O)O | 279 ± 3 | -15 ± 3 |

---

From CN.CS(=O)(=O)C1=CC(=O)OC1=O

| product | barrier (kJ/mol) | reaction energy (kJ/mol) |
|---|---|---|
| CNC(=O)/C(=C\C(=O)O)S(C)(=O)=O | 34 ± 4 | -105 ± 4 |
| CNC1(O)C=C(S(C)(=O)=O)C(=O)O1 | 97 ± 4 | -55 ± 4 |
| CNS(C)(=O)(O)C1=CC(=O)OC1=O | 213 ± 4 | 194 ± 4 |
| CS(=O)(O)=C1C(=O)OC(=O)C1CN | 222 ± 4 | -12 ± 4 |
| CNC1(S(C)(=O)=O)C=C(O)OC1=O | 228 ± 4 | -27 ± 4 |

---

From CN.O=CC1=CC(=O)OC1=O

| product | barrier (kJ/mol) | reaction energy (kJ/mol) |
|---|---|---|
| CNC(=O)/C(C=O)=C\C(=O)O | 72 ± 3 | -94 ± 3 |
| CNC(O)C1=CC(=O)OC1=O | 77 ± 3 | -73 ± 3 |
| CNC1(O)C=C(C=O)C(=O)O1 | 112 ± 3 | -41 ± 3 |
| CNC1(O)OC(=O)C=C1C=O | 116 ± 3 | -38 ± 3 |

---

From BC.O=C1C=C(C2CC2)C(=O)O1

| product | barrier (kJ/mol) | reaction energy (kJ/mol) |
|---|---|---|
| CB[C@H]1C(=O)OC(=O)[C@@H]1C1CC1 | 0 ± 4 | -125 ± 4 |
| CBC1(C2CC2)CC(=O)OC1=O | 14 ± 4 | -122 ± 4 |
| CBOC(=O)/C(=C\C=O)C1CC1 | 59 ± 4 | -128 ± 4 |
| CBOC1=CC(C2CC2)C(=O)O1 | 221 ± 4 | -156 ± 4 |
| CBOC1=C(C2CC2)CC(=O)O1 | 226 ± 4 | -164 ± 4 |
| CBC1C(=O)OC(O)=C1C1CC1 | 317 ± 4 | -49 ± 4 |